Calculated reaction path (gas phase, no zero-point energy; from a machine-learned potential, ±0.06 eV)

CC1ON1/N=C(\Cl)OOF → CC=O.N#[N+]C(=O)Cl.[O-]F

14
reactant, positions in Å
C 1.72 0.67 -1.90
C 0.47 0.54 -1.10
O 0.20 1.56 -0.16
N 0.60 0.17 0.27
N -0.53 -0.55 0.70
C -1.09 -0.12 1.74
Cl -0.74 1.24 2.69
O -2.16 -0.77 2.33
O -2.55 -1.87 1.57
F -1.70 -2.95 2.00
H 2.54 0.99 -1.26
H 1.97 -0.28 -2.36
H 1.58 1.41 -2.69
H -0.41 0.16 -1.60

14
transition state, 0.79 eV above the reactant
C 1.62 0.67 -1.86
C 0.63 0.96 -0.77
O 0.95 1.73 0.20
N 0.73 -0.34 0.34
N -0.32 -0.58 0.91
C -1.35 -0.16 1.50
Cl -1.62 1.41 2.05
O -2.38 -1.02 1.89
O -2.23 -2.25 1.29
F -1.32 -2.99 2.15
H 2.60 0.51 -1.43
H 1.31 -0.20 -2.44
H 1.66 1.53 -2.53
H -0.42 0.93 -1.08

14
product, -1.50 eV relative to the reactant
C 1.76 0.99 -2.11
C 0.64 1.32 -1.16
O 0.79 1.56 0.01
N 1.15 -1.05 2.14
N 0.07 -1.02 1.68
C -1.15 -0.72 2.51
Cl -1.47 0.97 2.54
O -1.82 -1.58 2.95
O -3.45 -1.96 0.48
F -2.31 -2.35 -0.14
H 2.71 0.97 -1.58
H 1.56 0.02 -2.57
H 1.78 1.73 -2.91
H -0.37 1.33 -1.60

Bond lengths, start to saddle to product (Å; atoms in order): C2–N4 1.43, 1.72, 4.09; O3–N4 1.51, 2.09, 3.39; O8–O9 1.38, 1.37, 2.98